Substituent effects on [R]C=C=C with ozone ([3+2] cycloaddition), computed (gas phase, electronic energies; relative to separate molecules; lowest routes found; machine-learned potential)

R = cyano: C=C=CC#N.O=[O+][O-] → C=C1OOOC1C#N

| R | barrier (kcal/mol) | reaction energy (kcal/mol) |
|---|---|---|
| hydroxy | 1.6 ± 0.3 | -75.8 ± 0.3 |
| mercapto | 2.1 ± 0.5 | -68.7 ± 0.5 |
| methoxy | 2.2 ± 0.3 | -74.0 ± 0.4 |
| 2-thienyl | 2.2 ± 0.8 | -65.2 ± 0.8 |
| isopropyl | 4.3 ± 0.4 | -70.2 ± 0.5 |
| ethyl | 4.5 ± 0.3 | -70.7 ± 0.5 |
| benzyl | 4.6 ± 0.5 | -70.6 ± 0.6 |
| 2-hydroxyethyl | 4.6 ± 0.4 | -69.1 ± 0.4 |
| cyanomethyl | 5.3 ± 1.1 | -69.8 ± 1.2 |
| silyl | 5.8 ± 1.2 | -63.0 ± 1.4 |
| dihydroxyboryl | 5.9 ± 0.7 | -64.0 ± 0.6 |
| H | 6.5 ± 0.9 | -67.7 ± 1.2 |
| formyl | 7.5 ± 0.5 | -62.4 ± 0.3 |
| cyano | 7.7 ± 0.6 | -61.1 ± 0.6 |